Isomers by computed energy, kcal/mol (electronic energies, gas phase; best shapes found; ±0.5 kcal/mol)

isomer,energy
CC(=O)CC1C=CC=CC=C1,0.0
CC1=C[C@@H]2C=CC=CC[C@@H]2O1,4.7
CC(=O)C[C@H]1[C@@H]2C=CC=C[C@@H]21,5.1
C[C@@]12C[C@H]3C=C[C@@H]1C=C[C@H]3O2,11.7
C[C@@]1(O)CC2=C[C@H]1C=CC=C2,30.5
CC(=O)C[C@@H]1C=C[C@@H]2C=C[C@H]21,58.2

---

isomer,energy
CSCCC[SiH2]O,0.0
CCCSCO[SiH3],20.1
OCSCCC[SiH3],40.7